Ring closure (ring of 5), calculated (electronic energies, gas phase; closed-shell steps only)

reaction energy, barrier in eV
C=C=CC(CN)(CN)NO → C=C1[CH-]C(CN)(NO)C[NH2+]1: +0.82 ± 0.03, 1.34 ± 0.03
C=C=NC#CC#N → N#CC1=[C-][N+]#CC1: +1.73 ± 0.02, 3.20 ± 0.09
CC(=O)/C=C(\[O-])Cc1ccncc1 → CC(=O)[C@H]1C(=O)CC2=C[CH-]N=C[C@@H]21: +1.93 ± 0.05, 1.95 ± 0.04
C#COC#CC → CC1=C=[O+][C-]=C1: +0.67 ± 0.09, 2.45 ± 0.09
C#CN=C=C[SiH3] → [SiH3]C1[C]N=C=C1: +1.85 ± 0.09, 3.27 ± 0.09
C/C=C1/CCC=NS1 → C[C@H]1C2=S=N[C@@H]1CC2: +2.37 ± 0.09, 2.93 ± 0.09